Calculated start, saddle point and product (electronic energies, gas phase; ±3 kJ/mol)

CN1C=CNCS1 → C/N=C/C=[NH+]\C[S-] (ring opening)

Start (Å)
C -1.69 -0.20 -1.27
N -0.66 0.69 -0.73
C -0.68 0.83 0.67
C 0.35 0.55 1.50
N 1.51 -0.15 1.14
C 1.52 -0.69 -0.18
S 0.88 0.52 -1.40
H -1.50 -1.25 -1.03
H -1.73 -0.08 -2.35
H -2.65 0.08 -0.85
H -1.60 1.22 1.08
H 0.28 0.83 2.54
H 2.36 0.33 1.39
H 0.85 -1.55 -0.22
H 2.52 -0.99 -0.48

Saddle point (Å), 148 kJ/mol above the start
C 1.72 0.46 1.54
N 0.59 0.38 0.64
C -0.47 -0.21 1.07
C -1.51 -0.52 0.16
N -1.43 -0.31 -1.14
C -0.36 0.32 -1.95
S 0.97 -0.88 -2.02
H 1.56 -0.05 2.49
H 2.58 0.03 1.03
H 1.94 1.51 1.72
H -0.56 -0.61 2.08
H -2.34 -1.13 0.48
H -2.13 -0.78 -1.69
H -0.80 0.52 -2.92
H -0.07 1.23 -1.45

Product (Å), 123 kJ/mol from the start
C 1.27 1.20 1.85
N 0.48 0.71 0.74
C -0.37 -0.21 1.00
C -1.24 -0.82 0.02
N -1.18 -0.67 -1.28
C -0.07 -0.15 -2.11
S 0.45 -1.69 -2.84
H 1.02 0.72 2.80
H 2.33 1.02 1.62
H 1.13 2.28 1.93
H -0.51 -0.58 2.02
H -1.98 -1.51 0.38
H -1.81 -1.23 -1.84
H -0.49 0.56 -2.81
H 0.64 0.33 -1.45

Changing bonds at start, saddle and product (Å; atoms numbered as listed): N2-S7 1.69, 2.96, 4.31


CC=C=C(CN)NCC → C=C.CC=C=C(N)CN (loss of ethylene)

Start (Å)
C 1.36 -0.06 -2.97
C 0.88 -0.86 -1.80
C 0.64 -0.37 -0.61
C 0.43 0.04 0.63
C 1.57 0.10 1.62
N 1.09 -0.18 2.97
N -0.79 0.49 1.11
C -1.85 0.86 0.19
C -2.68 -0.33 -0.25
H 0.64 -0.09 -3.79
H 2.30 -0.46 -3.35
H 1.52 0.98 -2.69
H 0.71 -1.92 -1.98
H 1.96 1.12 1.63
H 2.36 -0.57 1.27
H 0.74 -1.13 3.03
H 1.85 -0.10 3.63
H -0.72 0.99 1.98
H -1.42 1.36 -0.68
H -2.49 1.59 0.70
H -3.14 -0.81 0.61
H -2.05 -1.07 -0.75
H -3.46 -0.02 -0.94

Saddle point (Å), 314 kJ/mol above the start
C 1.38 -0.20 -2.91
C 0.85 -1.01 -1.77
C 0.64 -0.54 -0.57
C 0.43 -0.04 0.62
C 1.46 0.01 1.72
N 0.85 -0.38 2.99
N -0.89 0.46 0.99
C -1.79 1.04 -0.15
C -2.74 -0.08 -0.37
H 0.66 -0.19 -3.73
H 2.31 -0.63 -3.29
H 1.58 0.83 -2.61
H 0.62 -2.05 -1.96
H 1.81 1.04 1.83
H 2.31 -0.60 1.41
H 0.62 -1.37 2.98
H 1.49 -0.23 3.75
H -0.83 1.01 1.84
H -1.10 1.32 -0.95
H -2.24 1.94 0.28
H -1.66 -0.36 1.03
H -2.56 -0.64 -1.29
H -3.79 0.20 -0.29

Product (Å), 66 kJ/mol from the start
C 0.80 -0.23 -2.63
C 0.54 -1.07 -1.41
C 0.53 -0.62 -0.18
C 0.57 -0.10 1.03
C 1.84 -0.08 1.84
N 1.60 -0.69 3.14
N -0.51 0.53 1.67
C -2.27 1.43 -1.17
C -2.92 0.27 -1.31
H -0.07 -0.22 -3.28
H 1.64 -0.63 -3.20
H 1.03 0.80 -2.35
H 0.33 -2.12 -1.59
H 2.11 0.97 2.01
H 2.63 -0.55 1.26
H 1.53 -1.70 3.04
H 2.37 -0.51 3.76
H -0.52 0.30 2.65
H -1.20 1.46 -1.03
H -2.80 2.37 -1.20
H -1.40 0.35 1.24
H -2.39 -0.67 -1.28
H -3.99 0.23 -1.45

Bond lengths, start to saddle to product (Å; atoms in order): N7-C8 1.45, 1.56, 3.46; C9-H21 1.09, 1.79, 2.96; N7-H21 2.73, 1.12, 1.01